Lowest calculated barriers found (electronic energies, gas phase; products apart; from a machine-learned potential)

reactant: CCOC(=S)N=O
product: C=C.O=NC(=O)S
barrier: 42.7 ± 2.1 kcal/mol
reaction energy: 14.6 ± 2.1 kcal/mol

reactant: CCOC(=S)N=O
product: CCSC(=O)N=O
barrier: 46.6 ± 2.1 kcal/mol
reaction energy: -13.6 ± 2.1 kcal/mol

reactant: CCOC(=S)N=O
product: C=C.O=NC(O)=S
barrier: 62.5 ± 2.1 kcal/mol
reaction energy: 17.3 ± 2.1 kcal/mol

* * *

reactant: C#CC(C)(C)NCC(C)C
product: C=C=C(C)C.CC(C)C=N
barrier: 47.4 ± 0.7 kcal/mol
reaction energy: 10.8 ± 0.7 kcal/mol

reactant: C#CC(C)(C)NCC(C)C
product: C=C1CC1(C)NCC(C)C
barrier: 103.9 ± 0.8 kcal/mol
reaction energy: 5.7 ± 0.7 kcal/mol

reactant: C#CC(C)(C)NCC(C)C
product: C.C#C/C(C)=N/CC(C)C
barrier: 105.5 ± 0.7 kcal/mol
reaction energy: 14.4 ± 0.7 kcal/mol